Isomers, calculated energies in kcal/mol (gas phase, electronic energies; best shapes found; ±0.6 kcal/mol)

isomer,energy
CC(=O)c1cc(OC(F)(F)F)n[nH]1,0.0
O=CCc1cc(OC(F)(F)F)n[nH]1,8.1
O=C/C=C1\CC(OC(F)(F)F)=NN1,24.1
FC(F)(F)Oc1cc(C2CO2)[nH]n1,30.8
FC(F)(F)Oc1cc(C2CO2)n[nH]1,33.5
C=[O+][CH-]c1cc(OC(F)(F)F)n[nH]1,71.4

isomer,energy
c1cc(C2CCC2)n[nH]1,0.0
c1cc(C2CCC2)[nH]n1,0.3
C1=C(C2CCC2)N=NC1,25.5
[C-]1=CC(C2CCC2)=N[NH2+]1,68.3

isomer,energy
N=CC(N)(CC=O)C(=N)N,0.0
C=CON/C(N)=C(\N)C=N,52.0
C=CO[N-]/C([NH3+])=C(\N)C=N,95.0

isomer,energy
C=C(C)C(=O)C(N)SC,0.0
CSC1(N)OC1=C(C)C,27.0
C=[S+]C(N)C([O-])=C(C)C,45.3

isomer,energy
CC(=O)C(=O)/C=C\Br,0.0
CC(=O)C(O)=C=CBr,14.9
CC1=C(O)/C(=C/Br)O1,37.0
CC1(O)C(=O)/C1=C\Br,44.7

isomer,energy
OCCC1CNC(=S)C1,0.0
C=C(CCO)CC(N)=S,11.7
CC1(CC(N)=S)CCO1,14.2
NC1C/C(=C/CO)CS1,16.3
C=C(CCO)CC(=N)S,21.3
NC1(S)CC(=CCO)C1,36.9